Computed reactions and their energies (electronic energies, gas phase; from a machine-learned potential, ±0.6 kcal/mol)

O=C(S)C(=O)C#CF

| product | reaction energy (kcal/mol) |
|---|---|
| OC1=C=C(F)OC1=S | 9 |
| O=C(C#CF)C(O)=S | 5 |
| O=C(F)C#CC(=O)S | -27 |